Calculated relative energies of isomers, kJ/mol (gas phase, no zero-point energy; best shapes found; ±2 kJ/mol)

C/C=C(C)\C(Cl)=C\C  0
C/C=C(C)/C(Cl)=C\C  5
CC1=C(Cl)[C@@H](C)[C@H]1C  18

C#CCC(O)Cl  0
C#CC(O)CCl  24
OC1C/C1=C/Cl  46

C=C1CCSC1CO  0
C[C@@]12CCOC[C@@H]1S2  13
C=C1CCOCC1S  28
C=C(CC=O)C(C)S  35
C1C[C@@H]2CS[C@H]2CO1  57
C=C(S)C(=C)CCO  75
C=CC(=C)C(S)CO  78
C=C(C=S)CCOC  107

C/C=C\P(C)Br  0
C=CCP(C)Br  4
C=CP(C)CBr  85

N=CC(O)(NO)/C(N)=C/S  0
N[C@@H]1N=C(CS)[C@@]1(O)NO  32
N[C@@H]1N/C(=C\S)[C@@]1(O)NO  35
N[C@@H]1[NH+]=C(CS)[C@@]1(O)N[O-]  183

CCC/N=C(\C#N)O/C=C\N  0
CC/C=N\[C]/C=N\O/C=C\N  314
CCCN=C=C=NO/C=C\N  323